Calculated reactions and barriers (electronic energies, gas phase; reactants and products apart; closed-shell steps only; ±3 kJ/mol)

CC1(N)C[N:3]1[SH:4].N[C:1]1=C([OH:2])CC1 → CC1(N)C[NH+:3]1[S-:4].N[CH:1]1CCC1=[O:2] (exchange): broken O2–H5, S4–H6; formed C1–H6, H5–N3; Ea = 53 kJ/mol; ΔE = -20 kJ/mol

* * *

CC(=C=O)[C:1](C#N)([CH3:2])[F:3] → CC(=C=O)[C:1](C#N)=[CH2:2].[FH:3] (loss of hydrogen fluoride): broken C1–F3, C2–H4; formed F3–H4; Ea = 227 kJ/mol; ΔE = +33 kJ/mol

C[C:1](=C=[O:2])[C:3](F)(C#N)[CH3:4] → C[C:1]#C[OH:2].N#C[C:3](F)=[CH2:4] (fragmentation): broken C1–C3, C4–H5; formed O2–H5; Ea = 316 kJ/mol; ΔE = +238 kJ/mol

C[C:1](C(F)(C#N)[CH3:3])=[C:2]=O → C[C@H:1]1[C@@](F)(C#N)[CH2:3][C:2]1=O (rearrangement): broken C3–H4; formed C1–H4, C2–C3; Ea = 320 kJ/mol; ΔE = -2 kJ/mol

C[C:3](F)(C#[N:4])[C:2](=C=O)[CH3:1] → C[C:3](F)=C=[NH:4].O=C=[C:2]=[CH2:1] (fragmentation): broken C1–H5, C2–C3; formed N4–H5; Ea = 343 kJ/mol; ΔE = +305 kJ/mol

CC(F)(C#N)C([CH3:1])=[C:2]=[O:3] → CC(F)(C#N)C1=[C:2]([OH:3])[CH2:1]1 (rearrangement): broken C1–H4; formed C1–C2, O3–H4; Ea = 418 kJ/mol; ΔE = +173 kJ/mol

* * *

C=C(S)C(=[O:1])[NH:2]C#CC → C=C(S)/C([OH:1])=[N:2]\C#CC ([1,3] hydrogen shift): broken N2–H3; formed O1–H3; Ea = 180 kJ/mol; ΔE = +40 kJ/mol

CC#C[NH:4]C(C(=[CH2:1])[SH:2])=[O:3] → CC#C/[N:4]=C(/C([CH3:1])=[S:2])[OH:3] (rearrangement): broken S2–H5, N4–H6; formed C1–H6, O3–H5; Ea = 209 kJ/mol; ΔE = +4 kJ/mol

CC#CNC(=O)C(=[CH2:1])[SH:2] → CC#CNC(=O)C([CH3:1])=[S:2] ([1,3] hydrogen shift): broken S2–H3; formed C1–H3; Ea = 253 kJ/mol; ΔE = -19 kJ/mol

C=C(S)C(=O)[NH:1]C#[C:2]C → C=C(S)C(=O)[N:1]=C=[CH:2]C (rearrangement): broken N1–H3; formed C2–H3; Ea = 305 kJ/mol; ΔE = -18 kJ/mol

* * *

CCC([P:3](F)[CH2:2][CH2:1]C)=[O:4] → CC/C(=[P:3]\F)[OH:4].C[CH:1]=[CH2:2] (loss of propene): broken C1–H5, C2–P3; formed O4–H5; Ea = 234 kJ/mol; ΔE = +162 kJ/mol

CCC(=O)[P:3](F)[CH2:2][CH2:1]C → CCC(=O)[PH:3]F.C[CH:1]=[CH2:2] (loss of propene): broken C1–H4, C2–P3; formed P3–H4; Ea = 252 kJ/mol; ΔE = +131 kJ/mol

CCC(=O)[P:2]([CH2:1]CC)[F:3] → CCC(=O)/[P:2]=[CH:1]/CC.[FH:3] (loss of hydrogen fluoride): broken C1–H4, P2–F3; formed F3–H4; Ea = 280 kJ/mol; ΔE = +156 kJ/mol

CCCP(F)C(=[O:1])[CH2:2]C → CCCP(F)/C([OH:1])=[CH:2]/C ([1,3] hydrogen shift): broken C2–H3; formed O1–H3; Ea = 312 kJ/mol; ΔE = +29 kJ/mol

CCCP(F)[C:1](=O)[CH2:2][CH3:3] → CCCP(F)[CH:1]=O.[CH2:2]=[CH2:3] (loss of ethylene): broken C1–C2, C3–H4; formed C1–H4; Ea = 322 kJ/mol; ΔE = +145 kJ/mol

CC[C:2](P(F)C[CH2:1]C)=[O:3] → CC[C@@:2]1([OH:3])P(F)C[C@@H:1]1C (rearrangement): broken C1–H4; formed C1–C2, O3–H4; Ea = 378 kJ/mol; ΔE = +29 kJ/mol